O=C1C=CC(=O)C(CO)=C1 with 9 partners: lowest calculated barriers found (gas phase, electronic energies; relative to separate molecules)

barrier and reaction energy in kcal/mol
vinyl alcohol → O=CC[C@@H]1C(=O)C=CC(=O)[C@H]1CO   24.4 ± 0.5   -26.3 ± 0.5
formonitrile oxide → O=C1C=CC(=O)[C@@]2(CO)ON=C[C@@H]12   10.1 ± 0.9   -38.3 ± 0.9
silane → O=C1C=CC(O[SiH3])C=C1CO   39.7 ± 0.8   -35.2 ± 0.8
1,3-butadiene → C=C[C@@H](C)[C@H]1C(=O)C=CC(=O)/C1=C/O   31.0 ± 0.6   -22.5 ± 0.6
dimethylamine → CN(C)C1(CO)CC(=O)C=CC1=O   38.7 ± 0.9   -13.4 ± 0.9
ozone → O=C1C(CO)=CC(=O)[C@@H]2OOO[C@H]12   5.8 ± 0.6   -42.0 ± 0.6
phenol → O=C1C(CO)=CC(=O)[C@@H]2[C@H]1[C@@H]1C=C[C@H]2C(O)=C1   29.5 ± 0.7   4.3 ± 0.7
nitric acid → O=C1C=CC(=O)[C@@]2(CO)ON(O)O[C@@H]12   32.0 ± 1.0   2.2 ± 1.1
ammonia → NC1(O)C=CC(=O)C(CO)=C1   36.9 ± 0.8   -3.0 ± 0.8